Lowest calculated barriers found (gas phase, no zero-point energy; products apart; closed-shell steps only)

# CO[C@H]1CC(F)=C[C@@H]1O

| product | barrier (kJ/mol) | reaction energy (kJ/mol) | kind |
|---|---|---|---|
| COC1C=CC(F)=C1.O | 277 ± 3 | 65 ± 3 | loss of water |
| COC1=CC=C(F)C1.O | 294 ± 3 | 34 ± 3 | loss of water |
| C=C(F)CC(C=O)OC | 305 ± 9 | 34 ± 3 |  |
| CO.OC1=CCC(F)=C1 | 318 ± 3 | 50 ± 3 | loss of methanol |
| CO[C@H]1C[C@@H](F)[C@@H]2O[C@@H]21 | 331 ± 3 | 45 ± 3 |  |
| CO[C@@H]1C=C(F)C[C@H]1O | 355 ± 3 | 0 ± 3 |  |
| COCC/C(F)=C\C=O | 384 ± 3 | 21 ± 3 |  |